[1,3] hydrogen shift: 6 computed examples (gas phase, electronic energies; closed-shell steps only; machine-learned potential, ±3 kJ/mol)

(barrier; kJ/mol)
O=CC(S)N(O)C1CC1 | O=CC([S-])[NH+](O)C1CC1 | 133
CC/C(NCS)=C(/C)O | CC/C([NH2+]C[S-])=C(/C)O | 138
CC1(C)CC1(N)S | CC1(C)CC1([NH3+])[S-] | 142
C=C(S)N(CCC)C(=O)CN | CCCN(C(=O)CN)C(C)=S | 206
CN[C@@H](NS)[C@H](C)F | C[NH2+][C@@H]([N-]S)[C@H](C)F | 215
CCC/C(N)=C\C(N)=O | CCCC(=N)CC(N)=O | 241